Calculated relative energies of isomers, kJ/mol (gas phase, electronic energies; best shapes found; ±2 kJ/mol)

CN/C=C(\C)CC(C)(F)C#N < C=C1C/C(=C(\C)F)NC1NC < C=C(C)C(N=C=C(C)F)NC < CC(F)=C=NC1N(C)C1(C)C
0, 34, 157, 198

C[C@@H]1CC=N[C@@H]1C#N < N#C/C=C/CCC=N < C=CC(C#N)/N=C/C < C=CNC(C#N)C=C < C=CN1[C@@H](C)[C@@H]1C#N
0, 54, 80, 106, 137